Calculated reactions, lowest barriers found (electronic energies, gas phase; products apart; closed-shell steps only; machine-learned potential, ±1.3 kJ/mol)

From CCOCC(C)(C)O
  C=C(C)COCC.O   ΔE 75 kJ/mol; barrier 301 kJ/mol  (loss of water)
  CCOC=C(C)C.O   ΔE 60 kJ/mol; barrier 310 kJ/mol  (loss of water)
  CCC(C)=O.CCO   ΔE 21 kJ/mol; barrier 331 kJ/mol  (loss of ethanol)
  C.CCOCC(C)=O   ΔE 51 kJ/mol; barrier 368 kJ/mol  (loss of methane)